Ring opening: 22 computed examples (electronic energies, gas phase; closed-shell steps only; from a machine-learned potential)

(barrier, reaction energy; kJ/mol)
CO[C@@H](C)[C@]1(N)CC1=O | C=C([O-])C(=[NH2+])C(C)OC | 37 ± 3 | -31 ± 3
C1=CC=C(N2NO2)CC=1 | [O-]/[NH+]=N\C1=CC=C=CC1 | 48 ± 9 | -198 ± 3
CC(C)(N)C#CC1=CC(O)O1 | CC(C)(N)C#CC(=O)/C=C/O | 62 ± 3 | -97 ± 3
O=CC1=C2ONC2C1 | C=C(C=O)C1=CNO1 | 83 ± 2 | -162 ± 2
C1=CC=C(N2NO2)CC=1 | [O-]/[NH+]=N/C1=CC=C=CC1 | 85 ± 9 | -180 ± 3
CP(O)C1(C=S)ONS1 | CP(=[OH+])=C(C=S)ON[S-] | 85 ± 9 | 20 ± 9
C=C(O)C1=CSC1(S)CN | C=C(O)/C(C=S)=C(\S)CN | 88 ± 3 | 6 ± 3
SCC1C=C(Cl)O1 | O=C(Cl)/C=C/CS | 99 ± 2 | -141 ± 2
CC[C@@]1(NO)N[C@]1(C=S)CO | CC/C(NO)=[NH+]/C(=C/[S-])CO | 103 ± 3 | -10 ± 3
NC1(N)C=CC1[SiH3] | NC(N)=C/C=C\[SiH3] | 110 ± 2 | -81 ± 2
FC1CC=C1S | C=C/C(S)=C/F | 134 ± 2 | -28 ± 2
FC(=S)[C@@]1(N=S)C[C@H](Cl)O1 | [O-]C(Cl)CC(=[N+]=S)C(F)=S | 143 ± 9 | 58 ± 9
CO/C(Br)=C\C1CC=C1F | C=C/C(F)=C\C=C(\Br)OC | 145 ± 3 | -57 ± 3
C=NC[Si@@H](N)[C@@H](O)C1=CCC1 | C=CC(=C)[C@H](O)[Si@H](N)CN=C | 146 ± 3 | -34 ± 3
C=C1CC(F)(N=S)O1 | C=C([O-])CC(F)=[N+]=S | 146 ± 9 | 17 ± 9
CC1=C(C)C(C(=N)C(=S)Cl)C1 | C=C(C)/C(C)=C\C(=N)C(=S)Cl | 154 ± 3 | -18 ± 3
CC1(C)C=CC1 | C=CC=C(C)C | 157 ± 1 | -51 ± 1
C[C@@H](N)[C@@]1(C)NN1C | C[N-]/[NH+]=C(/C)C(C)N | 176 ± 2 | 36 ± 2
C=C1NNCC12NB2C | C=C1NNC[C-]1/[NH+]=B/C | 180 ± 9 | 170 ± 9
CC1=CPC=C=C1N | C#C/C(N)=C(\C)C=P | 186 ± 2 | -2 ± 2
C#C[C@@H]1C(N)=CN[C@H]1C | C#C/C=C(\N)[CH-]/[NH+]=C\C | 193 ± 3 | 109 ± 3
FC1=NCCC(F)=C1F | C=N/C(F)=C(/F)C(=C)F | 198 ± 3 | 106 ± 3